Computed reactant, transition state and product (electronic energies, gas phase; machine-learned potential, ±0.018 eV)

N#C[C@H]1[C@@H]2S[C@H]12 → N#C/C=C\C=S

9
reactant, positions in Å
N 0.355 -1.787 2.171
C 0.226 -0.904 1.436
C 0.075 0.250 0.572
C -0.834 0.233 -0.625
S -0.198 -1.183 -1.516
C 0.608 0.263 -0.834
H 0.133 1.199 1.093
H -1.605 0.918 -0.925
H 1.234 0.977 -1.336

9
transition state, 1.30 eV above the reactant
N 0.571 -1.785 1.980
C 0.202 -0.843 1.404
C -0.265 0.323 0.774
C -0.691 0.369 -0.617
S -0.213 -1.184 -1.507
C 0.603 0.286 -1.244
H -0.291 1.235 1.356
H -1.536 0.928 -0.992
H 1.611 0.635 -1.115

9
product, -1.25 eV relative to the reactant
N 1.762 -0.088 2.110
C 0.857 0.294 1.495
C -0.260 0.782 0.751
C -0.633 0.260 -0.434
S -0.412 -1.473 -2.495
C 0.055 -0.841 -1.076
H -0.805 1.605 1.192
H -1.491 0.670 -0.949
H 0.921 -1.242 -0.553

Changing bonds at start, saddle and product (Å; atoms numbered as listed): C3–C6 1.50, 2.20, 2.46; C4–S5 1.79, 1.85, 2.70